Calculated reactions (electronic energies, gas phase; relative to separate molecules; ±0.8 kcal/mol)

C=C1BC(C)C1.CB1CSS1

| product | barrier (kcal/mol) | kind |
|---|---|---|
| C=C1BCSSB(C)C(C)C1 | 8.5 |  |